Calculated reactions, lowest barriers found (gas phase, no zero-point energy; reactants and products apart; machine-learned potential, ±2 kJ/mol)

reaction, barrier, reaction energy (kJ/mol)
CC(=O)/C=C\Cl.NO -> C/C(O)=C/C(Cl)NO | 69 | -76
C#N.C=CC(=O)CC(F)(F)F -> FC(F)(F)CC1=CCN=CO1 | 105 | -69
C#N.C=CC(=O)CC(F)(F)F -> N#CC/C=C(\O)CC(F)(F)F | 136 | -89
C#N.C=CC(=O)CC(F)(F)F -> C=C/C(=C/C(F)(F)F)OC=N | 163 | +14
C#N.C=CC(=O)CC(F)(F)F -> C=C=C(CC(F)(F)F)OC=N | 214 | +65
C#N.C=CC(=O)CC(F)(F)F -> C/C=C(/CC(F)(F)F)OC#N | 240 | -2
C=C(C=S)OC[SiH3] -> [SiH3]COC1=CSC1 | 149 | +16
C=C(C=S)OC[SiH3] -> S/C=C1\C[SiH2]CO1 | 174 | -85
C=C(C=S)OC[SiH3] -> CC1=CS[SiH2]CO1 | 192 | -166
C=C(C=S)OC[SiH3] -> S/C=C1/C[SiH2]CO1 | 204 | -88
C=C(C=S)OC[SiH3] -> C=C=CS.O=C[SiH3] | 240 | +132
C=C(C=S)OC[SiH3] -> C=C(C=S)O[SiH2]C | 256 | -197